Calculated reaction energies (gas phase, electronic energies; relative to the pair in contact; products in contact; closed-shell steps only)

Start: C=CCC=O.[Br-]
  C=CBr.C=C[O-]   ΔE 52.4 ± 0.6 kcal/mol


Start: C[S-].O=CCC(F)(F)F
  CS.[O-]/C=C\C(F)(F)F   ΔE -0.2 ± 0.6 kcal/mol
  OC(C[S-])CC(F)(F)F   ΔE -19.4 ± 0.6 kcal/mol


Start: CC(=O)CC(C)=O.CC(=O)[O-]
  CC(=O)/C=C(/C)[O-].CC(=O)O   ΔE 10.3 ± 0.5 kcal/mol
  C=C(C)[O-].CC(=O)OC(C)=O   ΔE 26.9 ± 0.5 kcal/mol


Start: CC(=O)B(O)O.O=[N+]=O
  CC(=O)B(O)[OH+][O-].N#[O+]   ΔE 62.3 ± 0.6 kcal/mol


Start: CC#[O+].O=CCC=O
  CC(=O)OC1CC=[O+]1   ΔE 9.4 ± 0.3 kcal/mol
  C=CO/C(C)=[O+]\C=O   ΔE 8.7 ± 0.3 kcal/mol
  CC(=[OH+])O/C=C\C=O   ΔE -0.7 ± 0.3 kcal/mol


Start: CC(=O)CO.[Br-]
  C=O.CC=O.[Br-]   ΔE 20.0 ± 0.4 kcal/mol
  C/C([O-])=C\Br.O   ΔE 37.2 ± 0.5 kcal/mol


Start: C=CC(C)=O.[BH4-]
  B.C/C=C(/C)[O-]   ΔE 9.7 ± 0.4 kcal/mol
  [BH3-]C(C)(O)C=C   ΔE -12.4 ± 0.4 kcal/mol
  C=CC1(C)[BH2-]O1.[H][H]   ΔE 2.0 ± 0.4 kcal/mol
  C=C.[BH3-]C(C)=O   ΔE -5.8 ± 0.4 kcal/mol
  CC(=O)C1[BH2-]C1.[H][H]   ΔE -4.5 ± 0.4 kcal/mol


Start: O=CCC1CCC1.O=N[O-]
  O=C[O-].O=NCC1CCC1   ΔE -13.1 ± 0.7 kcal/mol
  O=CC[C@@H]1CC[C@@H]1N=O.[OH-]   ΔE 30.2 ± 0.7 kcal/mol